Computed reactions, easiest found (gas phase, no zero-point energy; products apart, ions in contact; closed-shell steps only)

# C=C(CC)N(C)N[SiH3]
→ C=C(CC)N(C)[SiH2]N: barrier 263 ± 9 kJ/mol   energy change -219 ± 2 kJ/mol
→ CCC1(C)N(C)N1[SiH3]: barrier 299 ± 2 kJ/mol   energy change 32 ± 2 kJ/mol
→ C=C(CC)NCN[SiH3]: barrier 421 ± 2 kJ/mol   energy change -101 ± 2 kJ/mol

# COC[O+](C)CCl
→ C[O+](C)COCCl: barrier 195 ± 2 kJ/mol   energy change -19 ± 2 kJ/mol
→ C=O.C[O+](C)CCl: barrier 236 ± 2 kJ/mol   energy change 30 ± 2 kJ/mol
→ C=O.C=[O+]C.CCl: barrier 246 ± 2 kJ/mol   energy change 44 ± 2 kJ/mol

# CC(F)SN(O)F
→ CC(F)SN=O.F: barrier 82 ± 2 kJ/mol   energy change -145 ± 2 kJ/mol
→ CC(F)S.O=NF: barrier 177 ± 2 kJ/mol   energy change -69 ± 2 kJ/mol
→ C=CSN(O)F.F: barrier 256 ± 2 kJ/mol   energy change 61 ± 2 kJ/mol
→ CC(F)F.ON=S: barrier 270 ± 2 kJ/mol   energy change -119 ± 2 kJ/mol

# CC[C@H]1C(=O)[C@@](C)(Br)[C@H]1C
→ C=CC(CC)/C(O)=C(\C)Br: barrier 231 ± 3 kJ/mol   energy change 41 ± 3 kJ/mol

# C=C(CC)C(O)(F)C=O
→ C=C(CC)C(=O)C=O.F: barrier 182 ± 3 kJ/mol   energy change 39 ± 3 kJ/mol
→ C=C(CC)[C@]1(F)O[C@H]1O: barrier 201 ± 3 kJ/mol   energy change 66 ± 3 kJ/mol
→ C=C(CC)C(=O)F.[C-]#[O+].[H][H]: barrier 261 ± 3 kJ/mol   energy change 54 ± 3 kJ/mol
→ C/C=C1\C[C@H](O)[C@@]1(O)F: barrier 263 ± 3 kJ/mol   energy change 39 ± 3 kJ/mol
→ C/C=C1/C[C@H](O)[C@@]1(O)F: barrier 277 ± 3 kJ/mol   energy change 41 ± 3 kJ/mol
→ C/C=C1\COCC1(O)F: barrier 304 ± 9 kJ/mol   energy change 9 ± 3 kJ/mol

# COCC(C)(P)NO
→ COCC(C)(P)[NH2+][O-]: barrier 197 ± 2 kJ/mol   energy change 72 ± 2 kJ/mol
→ COCC(C)=N.OP: barrier 230 ± 2 kJ/mol   energy change -128 ± 2 kJ/mol
→ COCC(C)(O)NP: barrier 245 ± 3 kJ/mol   energy change -183 ± 2 kJ/mol
→ CNC(O)(P)COC: barrier 348 ± 2 kJ/mol   energy change -118 ± 2 kJ/mol
→ C.COC/C(P)=N/O: barrier 454 ± 3 kJ/mol   energy change 27 ± 2 kJ/mol

# C/C(C#N)=C/C(C)CO
→ C/C=C\C(C)C#N.C=O: barrier 215 ± 3 kJ/mol   energy change 103 ± 3 kJ/mol
→ CC(=C=N)/C=C(/C)CO: barrier 274 ± 3 kJ/mol   energy change 112 ± 3 kJ/mol
→ CC(=C=N)/C=C(\C)CO: barrier 286 ± 3 kJ/mol   energy change 116 ± 3 kJ/mol
→ C[C@H](C#N)[C@@H]1OC[C@H]1C: barrier 291 ± 3 kJ/mol   energy change 41 ± 3 kJ/mol
→ C[C@H]1CO[C@@](C)(C#N)C1: barrier 330 ± 3 kJ/mol   energy change -29 ± 3 kJ/mol
→ C=O.CC/C=C(/C)C#N: barrier 391 ± 3 kJ/mol   energy change 82 ± 3 kJ/mol
→ CC1=C[C@H](C)[C@@H](O)C1=N: barrier 391 ± 3 kJ/mol   energy change -25 ± 3 kJ/mol

# CC(CCN)/C(O)=C/S
→ C[C@H]1CCN[C@]1(O)CS: barrier 199 ± 3 kJ/mol   energy change -53 ± 3 kJ/mol
→ CC(CCN)C(=O)CS: barrier 263 ± 3 kJ/mol   energy change -33 ± 3 kJ/mol
→ C[C@H]1CC[NH2+][C@@H](S)[C-]1O: barrier 273 ± 3 kJ/mol   energy change 246 ± 3 kJ/mol
→ CC(=C=CS)CCN.O: barrier 372 ± 3 kJ/mol   energy change 127 ± 3 kJ/mol
→ CCCCN.O=C=CS: barrier 389 ± 3 kJ/mol   energy change 100 ± 3 kJ/mol
→ C=N.CC(C)/C(O)=C/S: barrier 461 ± 3 kJ/mol   energy change 88 ± 3 kJ/mol
→ C[C@H]1CCN[C@H](S)[C@H]1O: barrier 464 ± 3 kJ/mol   energy change -45 ± 3 kJ/mol

# C=CC(=C)/C(O)=C/CC
→ C=CC1=C(O)C(CC)C1: barrier 167 ± 2 kJ/mol   energy change 12 ± 2 kJ/mol
→ CC/C=C(\O)C1=CCC1: barrier 178 ± 2 kJ/mol   energy change 36 ± 2 kJ/mol
→ C=CC(=C)C(=O)CCC: barrier 259 ± 2 kJ/mol   energy change -39 ± 2 kJ/mol
→ C=C/C(C)=C(\O)C1CC1: barrier 318 ± 2 kJ/mol   energy change 23 ± 2 kJ/mol
→ C=CC=C.CCC=C=O: barrier 380 ± 2 kJ/mol   energy change 81 ± 2 kJ/mol

# C[C@H](Cl)[C@H](O)F
→ CC(Cl)C=O.F: barrier 199 ± 2 kJ/mol   energy change 56 ± 2 kJ/mol
→ C=CC(O)F.Cl: barrier 243 ± 2 kJ/mol   energy change 95 ± 2 kJ/mol
→ C[C@@H](F)[C@@H](O)Cl: barrier 246 ± 2 kJ/mol   energy change 22 ± 2 kJ/mol
→ C/C(Cl)=C\O.F: barrier 263 ± 2 kJ/mol   energy change 89 ± 2 kJ/mol
→ C/C=C(\O)F.Cl: barrier 295 ± 2 kJ/mol   energy change 91 ± 2 kJ/mol
→ OC(F)CCCl: barrier 305 ± 2 kJ/mol   energy change 6 ± 2 kJ/mol

# CC1=NOC(F)CO1
→ CC1=NOC=CO1.F: barrier 259 ± 2 kJ/mol   energy change 88 ± 2 kJ/mol
→ C=C1NOC(F)CO1: barrier 285 ± 2 kJ/mol   energy change 89 ± 2 kJ/mol
→ C=CF.CC(=O)N=O: barrier 289 ± 3 kJ/mol   energy change 185 ± 9 kJ/mol
→ CC1=NOC(C)(F)O1: barrier 319 ± 2 kJ/mol   energy change -83 ± 2 kJ/mol
→ C/N=C1\OCC(F)O1: barrier 355 ± 2 kJ/mol   energy change -116 ± 2 kJ/mol
→ C/C(=N/O)O/C=C/F: barrier 361 ± 2 kJ/mol   energy change 104 ± 2 kJ/mol
→ CC(N=O)O/C=C/F: barrier 408 ± 2 kJ/mol   energy change 178 ± 2 kJ/mol

# O=CC#CC#CF
→ FC1=C=C=C=CO1: barrier 224 ± 2 kJ/mol   energy change 115 ± 2 kJ/mol
→ O=C=C=C=C=CF: barrier 254 ± 3 kJ/mol   energy change -68 ± 2 kJ/mol
→ FC1=C=C=C2OC12: barrier 569 ± 9 kJ/mol   energy change 344 ± 2 kJ/mol